Isomers, calculated energies in kJ/mol (electronic energies, gas phase; best shapes found; from a machine-learned potential)

| isomer | energy |
|---|---|
| C=CC1(N)O/C1=C/C | 0 |
| C=CC(N)(O)C#CC | 1 ± 2 |
| C=C=C1[C@@H](C)[C@]1(N)O | 64 ± 2 |
| C=C=C1[C@@H](C)[C@@]1(N)O | 65 ± 2 |

| isomer | energy |
|---|---|
| CC1=C[C@@H](Cl)O[C@H](C)S1 | 0 |
| C[C@H]1C=C(Cl)O[C@H](C)S1 | 21 ± 3 |
| C[C@@H](O)S[C@@H](C)C#CCl | 167 ± 3 |

| isomer | energy |
|---|---|
| CN(N)[C]/C=C/C=N | 0 |
| CN(N)C1=CC1C=N | 20 ± 2 |
| CN(N)C1=CC/1=C/N | 54 ± 2 |

| isomer | energy |
|---|---|
| C[C@@H]1OCN[C@]1(N)F | 0 |
| C=N[C@](N)(F)[C@H](C)O | 35 ± 2 |
| C=CC(N)(F)NCO | 45 ± 3 |
| CC(OCN)C(=N)F | 54 ± 2 |

| isomer | energy |
|---|---|
| CC/C(=N\SCC=O)PN=N | 0 |
| CC[C@@]12O[C@@H](C)N[N+]#P1N2[S-] | 7 ± 9 |
| C=COC(CC)(N=S)PN=N | 151 ± 9 |

| isomer | energy |
|---|---|
| O=C1C=C=NCC1[SiH3] | 0 |
| OC1=C([SiH3])CN=C=C1 | 67 ± 2 |
| OC1=C=C=NCC1[SiH3] | 123 ± 2 |